Isomers, calculated energies in kJ/mol (electronic energies, gas phase; best shapes found)

CSC(O)Cc1cccs1 < CSC(O)/C=C1/C=CCS1 < CS[C@@H]1C[C@@H]2SC=C[C@H]2O1 < O[C@@H]1C[C@H]2C=C[C@H](CS1)S2
0, 61 ± 3, 104 ± 3, 270 ± 3

CC(=O)C(C)CC=O < C=C(C)C(C)OC=O < C/C(=C\C=O)C(C)O < C=CC(C)(O)CC=O ≈ C=C(CC=O)C(C)O < C=COC(C)C(C)=O < C[C@@H]1O[C@@]1(C)CC=O < C[C@@H]1O[C@@]1(C)/C=C/O
0, 19 ± 1, 57 ± 1, 66 ± 1, 66 ± 1, 72 ± 1, 100 ± 1, 134 ± 1

CC1=CC(F)C(C(C)C)=C1N < CC1=C(N)C(C(C)C)C(F)=C1 < CC1=C[C@@]2(F)C[C@H](C)[C@H]2[C@@H]1N < CC(=C=N)/C=C(/F)CC(C)C
0, 6 ± 3, 13 ± 3, 96 ± 3

CC1=C[C@@H](C)C[C@H]1OCO < C/C=C\[C@@]1(C)OCO[C@H]1C < CCC1=C(C)C(OCO)C1 < CC=C=C(C)C(C)OCO
0, 35 ± 2, 83 ± 2, 107 ± 2

CC(=O)CC(O)[Si](C)(C)C < C[Si](C)(C)C(O)CCC=O < C[Si](C)(C)C(O)/C=C/CO < C[Si](C)(C)C(O)/C=C\CO < C[Si](C)(C)[C@@H](O)C[C@@H]1CO1
0, 37 ± 3, 85 ± 3, 94 ± 3, 126 ± 3

C/C(O)=N/C=C\O < CC(=O)/N=C\CO < CC(O)/N=C\C=O
0, 2 ± 2, 61 ± 2

CC(=N)C(C)NN < C[C@@]1(N)C[C@@H]1NN < C[C@@]1([NH3+])[CH-][C@@H]1NN
0, 69 ± 2, 322 ± 2

CC[C@@](C)(O)[C@@H](O)C=O < CC(C)(CO)C(O)C=O < C[C@@]1(CO)C[C@H](O)[C@@H]1O < CC(C)(CO)[C@@H]1O[C@H]1O
0, 13 ± 2, 60 ± 2, 85 ± 2

CC1=CCOC1=O < Cc1ccoc1O < C=C=C(C)C(=O)O < CC(=C=O)CC=O < CC(=C=O)/C=C\O
0, 66 ± 1, 93 ± 1, 120 ± 1, 143 ± 1

CC=C=CO < C#CC(C)O < C=C1OC1C < CC1C=C1O
0, 7 ± 1, 15 ± 1, 80 ± 1